Calculated reaction path (electronic energies, gas phase; ±3 kJ/mol)

C/N=C1/CCC(O)C1=S → C=NC1=C(S)C(O)CC1 ([1,5] hydrogen shift)

18
reactant, positions in Å
C 2.330 1.392 0.916
N 1.118 0.786 1.432
C 0.263 0.243 0.664
C -1.016 -0.370 1.208
C -1.543 -1.232 0.060
C -1.147 -0.423 -1.171
O -1.252 -1.123 -2.369
C 0.246 0.055 -0.819
S 1.441 0.172 -1.908
H 2.768 1.997 1.704
H 3.043 0.615 0.635
H 2.156 2.007 0.033
H -0.820 -0.917 2.126
H -1.717 0.433 1.443
H -1.022 -2.189 0.021
H -2.613 -1.420 0.103
H -1.772 0.485 -1.198
H -0.489 -0.873 -2.910

18
transition state, 113 kJ/mol above the reactant
C 2.295 1.305 0.935
N 1.072 0.984 1.399
C 0.329 0.104 0.734
C -0.985 -0.403 1.285
C -1.589 -1.160 0.101
C -1.037 -0.437 -1.121
O -1.048 -1.291 -2.241
C 0.348 -0.014 -0.661
S 1.480 0.658 -1.706
H 2.754 2.165 1.407
H 2.982 0.509 0.658
H 2.042 1.490 -0.415
H -0.838 -1.026 2.165
H -1.602 0.448 1.581
H -1.216 -2.184 0.069
H -2.675 -1.189 0.108
H -1.616 0.473 -1.329
H -0.726 -0.794 -2.998

18
product, +12 kJ/mol relative to the reactant
C 2.340 0.789 1.459
N 1.116 1.138 1.432
C 0.241 0.394 0.631
C -0.994 -0.222 1.233
C -1.544 -1.063 0.074
C -1.006 -0.407 -1.195
O -0.764 -1.407 -2.173
C 0.236 0.297 -0.707
S 1.328 0.997 -1.885
H 3.031 1.368 2.061
H 2.721 -0.070 0.906
H 1.848 1.929 -1.076
H -0.765 -0.810 2.121
H -1.688 0.566 1.535
H -1.124 -2.067 0.110
H -2.628 -1.144 0.074
H -1.707 0.333 -1.598
H -0.669 -0.984 -3.029

Bond lengths, start to saddle to product (Å; atoms in order): C1–H12 1.09, 1.39, 2.82; S9–H12 2.77, 1.64, 1.34


CO/N=C(\Br)C(=O)/N=C1/CN1 → CO/N=C(Br)/C(O)=N/C1=NC1 ([1,5] hydrogen shift)

17
reactant, positions in Å
C 0.200 3.772 0.138
O -0.930 2.899 0.194
N -0.482 1.614 0.259
C -1.413 0.742 0.300
Br -3.243 1.147 0.270
C -1.044 -0.707 0.350
O -1.887 -1.573 0.349
N 0.341 -0.948 0.448
C 0.716 -1.987 -0.171
C 1.716 -3.002 -0.418
N 0.325 -2.978 -1.018
H 0.784 3.572 -0.757
H -0.217 4.772 0.104
H 0.818 3.647 1.024
H 2.499 -2.863 -1.146
H 1.921 -3.693 0.390
H -0.379 -3.620 -0.679

17
transition state, 71 kJ/mol above the reactant
C -0.067 3.913 0.203
O -1.032 2.867 0.330
N -0.420 1.678 0.069
C -1.200 0.672 0.122
Br -3.032 0.778 0.514
C -0.638 -0.673 -0.187
O -1.455 -1.589 -0.487
N 0.698 -0.816 -0.064
C 1.010 -2.071 -0.339
C 1.681 -3.312 -0.025
N 0.358 -3.106 -0.776
H 0.292 3.970 -0.823
H -0.597 4.820 0.469
H 0.765 3.742 0.881
H 2.469 -3.690 -0.657
H 1.641 -3.691 0.988
H -0.747 -2.693 -0.584

17
product, +15 kJ/mol relative to the reactant
C 0.008 3.876 0.104
O -0.997 2.872 0.259
N -0.431 1.652 0.039
C -1.250 0.680 0.132
Br -3.078 0.872 0.515
C -0.722 -0.688 -0.079
O -1.610 -1.516 -0.600
N 0.500 -0.954 0.243
C 0.869 -2.241 -0.037
C 1.863 -3.279 -0.016
N 0.393 -3.310 -0.522
H 0.376 3.885 -0.920
H -0.491 4.811 0.335
H 0.826 3.698 0.797
H 2.622 -3.325 -0.785
H 2.056 -3.835 0.890
H -1.205 -2.400 -0.718

Changing bonds at start, saddle and product (Å; atoms numbered as listed): N11–H17 1.01, 1.20, 1.85; O7–H17 2.74, 1.31, 0.98


C[C@@H](CCl)[C@](C)(N)F → C=C(N)C(C)CCl.F (loss of hydrogen fluoride)

19
reactant, positions in Å
C 0.663 1.797 -0.182
C 0.576 0.340 0.259
C 0.303 0.246 1.754
Cl 1.687 0.867 2.704
C -0.492 -0.436 -0.523
C -0.540 -1.916 -0.208
N -0.312 -0.256 -1.917
F -1.751 0.094 -0.111
H 1.339 2.344 0.471
H -0.318 2.271 -0.133
H 1.051 1.884 -1.195
H 1.527 -0.156 0.054
H -0.563 0.836 2.035
H 0.162 -0.777 2.084
H 0.444 -2.360 -0.349
H -1.244 -2.406 -0.879
H -0.874 -2.089 0.810
H -0.378 0.715 -2.184
H -0.992 -0.787 -2.442

19
transition state, 172 kJ/mol above the reactant
C 0.709 1.764 -0.319
C 0.752 0.306 0.115
C 0.504 0.179 1.617
Cl 1.917 0.824 2.511
C -0.170 -0.582 -0.673
C -0.505 -1.911 -0.236
N -0.680 -0.120 -1.783
F -2.063 -0.221 0.786
H 1.381 2.344 0.308
H -0.301 2.159 -0.191
H 1.034 1.901 -1.351
H 1.749 -0.104 -0.085
H -0.382 0.733 1.904
H 0.385 -0.849 1.934
H 0.250 -2.391 0.372
H -0.892 -2.553 -1.021
H -1.393 -1.456 0.422
H -0.665 0.867 -1.976
H -1.342 -0.683 -2.289

19
product, +62 kJ/mol relative to the reactant
C 0.863 1.715 -0.365
C 0.880 0.251 0.061
C 0.621 0.126 1.560
Cl 1.928 0.891 2.511
C -0.104 -0.623 -0.711
C -0.390 -1.889 -0.343
N -0.617 -0.074 -1.868
F -2.642 -0.498 1.014
H 1.594 2.271 0.216
H -0.114 2.166 -0.183
H 1.118 1.825 -1.416
H 1.877 -0.150 -0.137
H -0.309 0.616 1.838
H 0.588 -0.908 1.884
H 0.124 -2.367 0.475
H -1.046 -2.502 -0.946
H -1.928 -0.950 0.614
H -0.796 0.914 -1.857
H -1.358 -0.602 -2.301

Changing bonds at start, saddle and product (Å; atoms numbered as listed): C5–F8 1.43, 2.42, 3.07; C6–H17 1.09, 1.20, 2.04; F8–H17 2.53, 1.45, 0.93